Calculated reactions (gas phase, electronic energies; relative to separate molecules; closed-shell steps only)

Reactions of CCC(C)(S)NS

| product | barrier (kJ/mol) | kind |
|---|---|---|
| CCC(C)([S-])[NH2+]S | 143 ± 2 | [1,3] hydrogen shift |
| CCC(C)(S)[NH2+][S-] | 143 ± 2 |  |
| CC/C(C)=N\S.S | 182 ± 2 | loss of hydrogen sulfide |
| CC.CC(=S)NS | 303 ± 2 | loss of ethane |
| C/C=C(\C)S.NS | 317 ± 2 |  |

Reactions of C=C(C)B(C)C(C)Cl

| product | barrier (kJ/mol) | kind |
|---|---|---|
| C=C(C)C(C)B(C)Cl | 123 ± 2 |  |
| C=C(C)BC.C=CCl | 178 ± 2 |  |
| C=CB(C)C(=C)C.Cl | 179 ± 2 | loss of hydrogen chloride |

Reactions of CC=C=C(C)PCC

| product | barrier (kJ/mol) | kind |
|---|---|---|
| CC#CCC.CC=P | 185 ± 2 |  |
| C/C=C/C(C)=P.C=C | 195 ± 2 | loss of ethylene |
| C.CC=C=C=PCC | 335 ± 9 | loss of methane |
| C.C#C/C(C)=P/CC | 369 ± 3 | loss of methane |
| C.C=PC(C)=C=CC | 379 ± 9 | loss of methane |

Reactions of C=CC(C)CN(C#CBr)CO

| product | barrier (kJ/mol) | kind |
|---|---|---|
| C=CC(C)CN=C=CBr.C=O | 154 ± 3 | loss of formaldehyde |
| C=CC(C)CNC#CBr.C=O | 209 ± 3 | loss of formaldehyde |
| C[C@@H]1CC[C@H](O)N(C#CBr)C1 | 417 ± 3 |  |

Reactions of CC/C(=N\N)NC

| product | barrier (kJ/mol) | kind |
|---|---|---|
| CC/C(N[NH-])=[NH+]/C | 273 ± 2 | [1,2] hydrogen shift |
| C/C=C(\[N-]N)[NH2+]C | 303 ± 2 | [1,3] hydrogen shift |
| C.C=C(N=N)NC | 321 ± 2 | loss of methane |
| CCC(N=N)NC | 326 ± 2 | [1,3] hydrogen shift |
| CC.CN=C=NN | 416 ± 2 | loss of ethane |

Reactions of ClC12CP1S2.N=CC=C=C=S

| product | barrier (kJ/mol) | kind |
|---|---|---|
| NC(C=C=C=S)P1C=C(Cl)S1 | 113 ± 3 |  |